Computed reactant, transition state and product (gas phase, no zero-point energy; ±0.7 kcal/mol)

C=C1N=C(C=O)CNC1=O → C=C(C=O)/N=C(\C=N)C=O

Start (Å)
C 0.72 1.65 2.00
C 0.30 0.95 0.94
N 0.36 -0.45 0.98
C -0.04 -1.12 -0.04
C 0.05 -2.60 0.07
O -0.28 -3.33 -0.82
C -0.57 -0.57 -1.32
N -0.60 0.87 -1.30
C -0.23 1.67 -0.26
O -0.31 2.88 -0.31
H 1.11 1.14 2.86
H 0.68 2.73 1.97
H 0.46 -2.96 1.03
H -1.57 -0.98 -1.48
H 0.05 -0.94 -2.14
H -0.96 1.37 -2.10

Saddle point (Å), 91.5 kcal/mol above the start
C 0.83 1.63 1.84
C 0.46 0.81 0.86
N 0.37 -0.57 1.01
C -0.18 -1.18 0.02
C -0.14 -2.67 0.00
O -0.54 -3.32 -0.94
C -0.76 -0.43 -1.10
N -1.43 0.70 -0.72
C 0.10 1.35 -0.51
O 0.25 2.47 -0.96
H 1.01 1.24 2.83
H 0.90 2.69 1.66
H 0.29 -3.12 0.91
H -0.87 -0.91 -2.07
H 0.63 0.41 -1.22
H -1.77 1.20 -1.54

Product (Å), 39.5 kcal/mol from the start
C 0.44 1.57 1.92
C 0.60 0.92 0.76
N 0.59 -0.48 0.71
C -0.13 -1.15 -0.10
C 0.09 -2.63 -0.04
O -0.49 -3.41 -0.76
C -1.20 -0.68 -1.02
N -1.45 0.57 -1.15
C 0.94 1.67 -0.49
O 1.03 2.87 -0.53
H 0.26 1.03 2.84
H 0.47 2.65 1.92
H 0.83 -2.94 0.71
H -1.75 -1.47 -1.52
H 1.16 1.05 -1.37
H -2.22 0.72 -1.79

Changing bonds at start, saddle and product (Å; atoms numbered as listed): C7–H15 1.09, 1.64, 2.94; N8–C9 1.36, 1.67, 2.71; C9–H15 3.22, 1.29, 1.10